Computed reactions, easiest found (gas phase, no zero-point energy; products apart; ±0.5 kcal/mol)

reaction, reaction energy, barrier (kcal/mol)
CP(C)OCN>>C=O.CP(C)N,21.9,44.7
CP(C)OCN>>C=N.CP(C)O,17.3,49.3
CP(C)OCN>>CPC.NC=O,12.0,78.5
CP(C)OCN>>C.C[P-]OC=[NH2+],49.2,83.6
N[C@H](O)C[C@H]1C=CO1>>NC(O)C/C=C/C=O,-26.2,25.7
N[C@H](O)C[C@H]1C=CO1>>N.O=CCC1C=CO1,11.4,37.8
N[C@H](O)C[C@H]1C=CO1>>N=CCC1C=CO1.O,14.0,56.0
N[C@H](O)C[C@H]1C=CO1>>N[C@H]1C[C@@H]2OC[C@@H]2O1,-12.3,67.6